Lowest calculated barriers found (gas phase, no zero-point energy; reactants and products apart)

reactant: C[C@]1(O)C[C@@H]1[SiH2]N
product: CC(=O)CC[SiH2]N
barrier: 52 ± 2 kcal/mol
reaction energy: -22 ± 1 kcal/mol

reactant: C[C@]1(O)C[C@@H]1[SiH2]N
product: C/C(O)=C/C[SiH2]N
barrier: 56 ± 2 kcal/mol
reaction energy: -14 ± 1 kcal/mol

reactant: C[C@]1(O)C[C@@H]1[SiH2]N
product: CC(O)C/C=[SiH]/N
barrier: 62 ± 2 kcal/mol
reaction energy: 14 ± 1 kcal/mol

reactant: C[C@]1(O)C[C@@H]1[SiH2]N
product: C=C(O)CC[SiH2]N
barrier: 67 ± 2 kcal/mol
reaction energy: -8 ± 1 kcal/mol

reactant: C[C@]1(O)C[C@@H]1[SiH2]N
product: CC(=O)C(C)[SiH2]N
barrier: 70 ± 1 kcal/mol
reaction energy: -22 ± 1 kcal/mol

reactant: C[C@]1(O)C[C@@H]1[SiH2]N
product: CC1=C([SiH2]N)C1.O
barrier: 75 ± 1 kcal/mol
reaction energy: 31 ± 1 kcal/mol

reactant: C[C@]1(O)C[C@@H]1[SiH2]N
product: C=C1CC1[SiH2]N.O
barrier: 78 ± 1 kcal/mol
reaction energy: 24 ± 1 kcal/mol

reactant: C[C@]1(O)C[C@@H]1[SiH2]N
product: CC1=CC1[SiH2]N.O
barrier: 82 ± 1 kcal/mol
reaction energy: 39 ± 1 kcal/mol

reactant: C[C@]1(O)C[C@@H]1[SiH2]N
product: C.N[SiH2]C1CC1=O
barrier: 96 ± 1 kcal/mol
reaction energy: 21 ± 1 kcal/mol


reactant: N/C=C\c1nosso1.N=C=C1ONS1
product: N=C1[C@H](N)C=C2OSSON2[C@@]12ONS2
barrier: 19 ± 2 kcal/mol
reaction energy: -39 ± 1 kcal/mol


reactant: C=CC#COCN=C
product: C=CC(=C=O)CN=C
barrier: 17 ± 1 kcal/mol
reaction energy: -37 ± 1 kcal/mol

reactant: C=CC#COCN=C
product: C=NC1OC1=C=CC
barrier: 73 ± 1 kcal/mol
reaction energy: 3 ± 1 kcal/mol

reactant: C=CC#COCN=C
product: CC=C=C1CN=CO1
barrier: 73 ± 1 kcal/mol
reaction energy: -38 ± 1 kcal/mol